[1,2] hydrogen shift, calculated barrier and reaction energy (electronic energies, gas phase; closed-shell steps only; machine-learned potential, ±0.02 eV)

barrier, reaction energy in eV
CCN(S)CC(Cl)(OC)OC>>CC[NH+]([S-])CC(Cl)(OC)OC  1.81  0.21
CCC(C)/C(N)=N\S>>CCC(C)/C(N)=[NH+]\[S-]  1.99  0.26
N#CC(=C=CN)C=N>>N#C/C(C=N)=C\[C]N  2.16  0.61
CC(Cl)/C(C#N)=N/S>>CC(Cl)/C(C#N)=[NH+]/[S-]  2.21  0.32
CC1C=CN1C>>CC1=[N+](C)[CH-]C1  2.31  1.25
FC12COCC1=CNO2>>FC12COCC1=C[N-][OH+]2  2.41  1.84
CPCN(C)C#CN>>CPCN(C)[C]C=N  3.04  0.26
CC1=NCC=NN1C>>CC1=NC[C]NN1C  3.49  1.87
C=NC[N+](C)=[SiH-]>>[CH]NC[N+](C)=[SiH-]  3.79  1.53
C=NC(Cl)(Cl)C(C=O)CC>>[CH]NC(Cl)(Cl)C(C=O)CC  3.80  1.77